Loss of formaldehyde, calculated (electronic energies, gas phase; products apart, ions in contact; closed-shell steps only; from a machine-learned potential, ±0.6 kcal/mol)

reaction energy, barrier in kcal/mol
CC(C)C#CC(=S)OCO → C=O.CC(C)C#CC(=O)S: 15, 25
CCC1=CC/C(=N/CO)C1 → C=O.CCC1=CCC(=N)C1: 18, 44
CCN(CO)C(C)=C=O → C=O.CC/N=C(/C)C=O: 9, 45
COC#CC(CON)OC → C=O.COC=C=CCON: 1, 46
C=C(C)C(CO)SC → C=O.CSC=C(C)C: 19, 46
C=CC1(OC)C=NC1 → C/C=C1\C=NC1.C=O: 7, 48
COC(C)(C)/N=C(\F)CCO → C=O.CC(C)=NC(F)CCO: 17, 50
COC/C=C(\C)Cl → C=CC(C)Cl.C=O: 9, 51
COC12[CH-][S+]1N2CO → C=O.COC12[CH-][S+]1N2: 21, 52
COC/C(N)=C(/N)O → C=C(N)C(N)O.C=O: 12, 54
CCC1=CC(CC=O)C1 → C=C1C=C(CC)C1.C=O: 29, 73
C=CC(=C=CCO)CO → C=C=C(C=C)CO.C=O: 20, 76
COCOC(=[NH2+])CCCl → C=O.C[NH2+]C(=O)CCCl: 14, 82
C=C1CCCC1(CO)C(C)C → C=C1CCCC1C(C)C.C=O: 21, 93